Loss of acetone, calculated reaction energy and barrier (gas phase, electronic energies; products apart; closed-shell steps only; ±0.6 kcal/mol)

reaction energy, barrier in kcal/mol
CC(C)OC(=O)CN → CC(C)=O.NC[C]O: 74, 107
CCCC(C)OC(C)=O → CC(C)=O.CCCC=O: 27, 96
CC(C)OC(=O)Cc1cccs1 → CC(C)=O.O[C]Cc1cccs1: 77, 106
CC(C)OC(=O)Cc1ccncc1 → CC(C)=O.O[C]Cc1ccncc1: 79, 106
CC(C)OC(=O)CN(C)C → CC(C)=O.CN(C)CC=O: 26, 76
CC(C)OC(=O)C[SiH3] → CC(C)=O.O[C]C[SiH3]: 75, 106
CC(C)(O)[C@H]1C[C@@H]1F → CC(C)=O.FC1CC1: 12, 85
C=C(C)OC(N)(O)CC → CC(C)=O.CCC(N)=O: -17, 20
C=CCCC(=O)OC(C)C → C=CCC[C]O.CC(C)=O: 82, 106
CC(=O)OC(C)CCCO → CC(C)=O.O=CCCCO: 25, 94
CC(C)OC(=O)CCN → CC(C)=O.NCC[C]O: 78, 107
CC(=O)OC(C)CP(C)C → CC(C)=O.CP(C)CC=O: 26, 92